[1,5] hydrogen shift: 6 computed examples (electronic energies, gas phase; closed-shell steps only; from a machine-learned potential, ±0.7 kcal/mol)

(barrier, reaction energy; kcal/mol)
- Nc1ccc(CC(=O)CF)cc1 → NC1C=CC(=CC(=O)CF)C=C1: 102.4, +30.2
- N=C=C1OCN[C@H](S)[C@H]1O → N#C[C-]1OCN[C@H](S)[C@H]1[OH2+]: 58.1, +54.9
- C=CC1=C(N)C=CCC1C → C/C=C1\C(=N)C=CCC1C: 29.7, -1.7
- CP(C=N)/C(N)=N/C=N → CP(C=N)C(=N)/N=C\N: 39.9, -0.5
- C/N=C(N)/N=C\O → CN/C(N)=N\C=O: 1.0, -6.8
- CN/C=N/C(=C/O)N=N → CN/C=N/C(C=O)=N/N: 2.6, -11.2